Calculated start, saddle point and product (electronic energies, gas phase; ±1.3 kcal/mol)

C=C(C)C(=N)CSC → C=C(C)C(=C)N.C=S

Start (Å)
C 2.19 0.17 0.80
C 1.35 -0.09 -0.21
C 1.61 0.37 -1.61
C 0.11 -0.87 0.06
N 0.09 -1.70 1.04
C -1.09 -0.59 -0.80
S -1.73 1.08 -0.51
C -2.14 0.93 1.23
H 1.97 -0.17 1.80
H 3.10 0.73 0.63
H 1.62 -0.48 -2.31
H 2.58 0.86 -1.67
H 0.85 1.07 -1.95
H -0.83 -2.12 1.12
H -1.87 -1.32 -0.61
H -0.84 -0.63 -1.86
H -2.55 1.88 1.54
H -1.25 0.72 1.83
H -2.88 0.15 1.39

Saddle point (Å), 41.7 kcal/mol above the start
C 2.09 0.50 0.57
C 1.19 0.13 -0.36
C 1.25 0.65 -1.77
C 0.12 -0.81 -0.01
N -0.07 -1.10 1.30
C -0.96 -1.06 -0.88
S -2.09 0.59 -0.33
C -2.10 0.56 1.36
H 2.04 0.09 1.57
H 2.87 1.20 0.32
H 1.35 -0.17 -2.49
H 2.11 1.31 -1.89
H 0.35 1.21 -2.02
H -0.71 -1.88 1.38
H -1.61 -1.89 -0.63
H -0.84 -0.90 -1.95
H -1.77 1.47 1.85
H -0.75 -0.25 1.66
H -2.84 -0.03 1.87

Product (Å), 23.2 kcal/mol from the start
C 1.51 0.29 1.05
C 0.89 -0.08 -0.07
C 1.11 0.67 -1.36
C -0.06 -1.21 -0.09
N -0.38 -1.76 1.16
C -0.56 -1.71 -1.23
S -2.55 1.07 -0.31
C -1.62 1.89 0.72
H 1.40 -0.26 1.98
H 2.19 1.13 1.06
H 1.56 0.03 -2.11
H 1.78 1.51 -1.19
H 0.17 1.04 -1.76
H -1.15 -2.41 1.10
H -1.27 -2.52 -1.22
H -0.24 -1.34 -2.19
H -0.89 2.61 0.38
H -0.58 -1.05 1.86
H -1.68 1.74 1.79

Bond lengths, start to saddle to product (Å; atoms in order): C6–S7 1.81, 2.08, 3.54; C8–H18 1.09, 1.61, 3.31; N5–H18 2.87, 1.15, 1.01


O=C1CC1=C=C=S → C=C=C=C=S.[C-]#[O+] (retro-[2+1] cycloaddition)

Start (Å)
O 0.17 1.94 -1.81
C -0.22 1.07 -1.09
C -1.37 0.29 -0.57
C 0.06 0.05 -0.11
C 0.86 -0.65 0.66
C 1.67 -1.29 1.40
S 2.67 -2.09 2.31
H -2.05 0.76 0.14
H -1.82 -0.47 -1.21

Saddle point (Å), 25.4 kcal/mol above the start
O 0.04 1.82 -2.20
C -0.31 1.47 -1.13
C -1.16 0.39 -0.57
C -0.05 0.13 0.38
C 0.72 -0.75 0.87
C 1.60 -1.49 1.46
S 2.64 -2.41 2.16
H -1.97 0.87 -0.03
H -1.53 -0.43 -1.21

Product (Å), -27.2 kcal/mol from the start
O 1.47 2.00 -1.53
C 0.56 2.31 -0.94
C -1.90 -0.23 -0.13
C -0.69 -0.58 0.21
C 0.51 -0.90 0.54
C 1.70 -1.22 0.86
S 3.16 -1.61 1.25
H -2.23 0.80 -0.01
H -2.59 -0.96 -0.53

Bond lengths, start to saddle to product (Å; atoms in order): C2–C3 1.49, 1.48, 3.63; C2–C4 1.44, 2.03, 3.36